Computed reactions and their energies (electronic energies, gas phase; products apart; ±0.6 kcal/mol)

**C=C1OC(F)=C=C(F)S1**
  C=C=S.O=C(F)C#CF   ΔE 14.1 kcal/mol
  C=C=O.FC#CC(F)=S   ΔE 20.4 kcal/mol